Isomers by computed energy, kcal/mol (gas phase, electronic energies; best shapes found; machine-learned potential)

| isomer | energy |
|---|---|
| O=C1NCSC(=O)O1 | 0 |
| O=C1OC(O)N=CS1 | 16 ± 1 |
| O=CN1CSC(=O)O1 | 43 ± 1 |
| O=C1OC2ON2CS1 | 68 ± 1 |

| isomer | energy |
|---|---|
| C[SiH]1CNCO1 | 0 |
| C=NC[SiH](C)O | 1 ± 1 |
| C[SiH2]CNC=O | 18 ± 1 |
| C=[SiH]OCNC | 44 ± 1 |

| isomer | energy |
|---|---|
| O=CC(F)(Br)C[SiH2]F | 0 |
| F[C@H]1O[SiH2]C[C@]1(F)Br | 7 ± 1 |
| O=C(F)C(F)(Br)C[SiH3] | 37 ± 1 |
| O=C(F)C(F)([SiH3])CBr | 40 ± 1 |

| isomer | energy |
|---|---|
| C[C@H](S)[C@@H]1CC(=N)PN1C | 0 |
| CN/C(=C\C(=N)P)C(C)S | 11 ± 1 |
| C/N=C1/C[C@H](P)NS[C@H]1C | 15 ± 1 |
| C/N=C(/CC(=N)P)C(C)S | 18 ± 1 |

| isomer | energy |
|---|---|
| C=CB/C(O)=C\C | 0 |
| C/C=C(/O)B1CC1 | 11 ± 1 |
| C=CC(=[OH+])/[BH-]=C/C | 20 ± 1 |

| isomer | energy |
|---|---|
| N/C(C=O)=C/C=S | 0 |
| NC1(C=O)[C@H]2S[C@@H]21 | 36 ± 1 |
| NC1=COC1C=S | 39 ± 1 |
| NC1=CO/C1=C/S | 39 ± 1 |
| N=C=CO/C=C/S | 43 ± 1 |
| [NH-]C1=COC1C=[SH+] | 77 ± 2 |

| isomer | energy |
|---|---|
| C/N=C(\C)C(C)CC=O | 0 |
| C/N=C(\C)C1CCOC1 | 3 ± 1 |
| CN/C(C)=C1\CCOC1 | 7 ± 1 |
| CN/C(C)=C1/CCOC1 | 8 ± 1 |
| C=CC(CO)/C(C)=N/C | 10 ± 1 |
| C=N/C(C)=C/COCC | 22 ± 1 |

| isomer | energy |
|---|---|
| CC(C)(O)C1CCCC1=O | 0 |
| CC(C)(O)C1=C(O)CCC1 | 10 ± 1 |
| CCCC(=C=O)C(C)(C)O | 25 ± 1 |
| CCCC1(C=O)OC1(C)C | 33 ± 1 |

| isomer | energy |
|---|---|
| CC(Cl)N=C(N)N | 0 |
| CC(Cl)NC(=N)N | 2 ± 1 |
| CC(Cl)/N=C(\[NH-])[NH3+] | 35 ± 1 |

| isomer | energy |
|---|---|
| COC(C1=CC1)N(C)C | 0 |
| CC=C=C(C)N(C)OC | 2 ± 1 |
| CON(C)C(C)C1=CC1 | 24 ± 1 |